Calculated start, saddle point and product (gas phase, electronic energies; ±0.7 kcal/mol)

C=C(CC([O-])C(N)=O)C(F)F → C=C(CC(O)C(=N)[O-])C(F)F ([1,4] hydrogen shift)

Start (Å)
C 1.88 -1.05 1.29
C 1.16 -0.78 0.20
C 0.78 0.62 -0.20
C -0.46 1.25 0.52
O -0.49 2.59 0.38
C 0.64 -1.90 -0.65
F 1.17 -1.79 -1.92
F 1.04 -3.12 -0.19
C -1.75 0.59 -0.02
N -2.55 1.55 -0.52
O -2.02 -0.62 -0.01
H 2.11 -2.06 1.59
H 2.25 -0.24 1.91
H 0.61 0.68 -1.28
H 1.59 1.29 0.04
H -0.39 0.89 1.58
H -0.44 -1.89 -0.73
H -3.43 1.33 -0.94
H -2.09 2.46 -0.40

Saddle point (Å), 1.6 kcal/mol above the start
C 1.88 -1.03 1.28
C 1.15 -0.76 0.20
C 0.76 0.63 -0.21
C -0.50 1.21 0.50
O -0.59 2.56 0.31
C 0.64 -1.88 -0.66
F 1.18 -1.77 -1.92
F 1.04 -3.11 -0.20
C -1.79 0.55 -0.03
N -2.54 1.54 -0.51
O -2.03 -0.67 -0.01
H 2.11 -2.04 1.58
H 2.24 -0.21 1.90
H 0.60 0.69 -1.28
H 1.56 1.31 0.04
H -0.42 0.92 1.57
H -0.44 -1.87 -0.74
H -3.42 1.34 -0.93
H -1.83 2.43 -0.28

Product (Å), -10.0 kcal/mol from the start
C 1.85 -1.02 1.27
C 1.11 -0.77 0.19
C 0.72 0.62 -0.22
C -0.53 1.19 0.49
O -0.52 2.59 0.34
C 0.61 -1.89 -0.67
F 1.16 -1.77 -1.93
F 1.02 -3.11 -0.20
C -1.83 0.59 -0.07
N -2.63 1.50 -0.56
O -1.97 -0.66 0.02
H 2.09 -2.03 1.57
H 2.21 -0.21 1.89
H 0.57 0.68 -1.30
H 1.54 1.30 0.03
H -0.46 0.92 1.55
H -0.47 -1.88 -0.75
H -3.47 1.04 -0.91
H -1.39 2.74 -0.10

Changing bonds at start, saddle and product (Å; atoms numbered as listed): N10–H19 1.03, 1.16, 1.82; O5–H19 1.79, 1.37, 0.98


C=CCC(C)(N)OC(=C)N → C=CCC(C)=N.CC(N)=O

Start (Å)
C 0.13 2.22 1.95
C 0.95 1.19 1.75
C 0.50 -0.24 1.70
C 0.34 -0.77 0.27
C 0.03 -2.26 0.30
N 1.52 -0.53 -0.48
O -0.85 -0.05 -0.20
C -1.04 0.22 -1.51
C -0.87 -0.64 -2.53
N -1.51 1.52 -1.65
H -0.93 2.07 2.10
H 0.50 3.24 1.98
H 2.01 1.38 1.62
H 1.22 -0.87 2.21
H -0.46 -0.34 2.19
H -0.05 -2.67 -0.70
H -0.91 -2.43 0.83
H 0.84 -2.78 0.81
H 1.74 0.46 -0.49
H 1.40 -0.82 -1.44
H -0.66 -1.68 -2.37
H -1.02 -0.30 -3.55
H -1.08 2.16 -1.01
H -1.54 1.85 -2.60

Saddle point (Å), 20.3 kcal/mol above the start
C 0.47 2.33 1.72
C 1.22 1.23 1.63
C 0.66 -0.16 1.69
C 0.66 -0.89 0.38
C 0.31 -2.34 0.41
N 1.26 -0.42 -0.68
O -1.42 -0.35 -0.16
C -1.39 0.08 -1.35
C -0.81 -0.63 -2.42
N -1.85 1.37 -1.56
H -0.61 2.26 1.84
H 0.91 3.31 1.69
H 2.29 1.33 1.52
H 1.23 -0.77 2.39
H -0.38 -0.14 2.03
H 0.10 -2.71 -0.59
H -0.56 -2.50 1.04
H 1.16 -2.89 0.82
H 1.49 0.57 -0.61
H 0.69 -0.62 -1.62
H -0.88 -1.71 -2.37
H -0.84 -0.20 -3.41
H -1.83 1.97 -0.75
H -1.61 1.82 -2.43

Product (Å), -20.3 kcal/mol from the start
C 0.29 2.18 1.88
C 1.19 1.21 1.74
C 0.84 -0.23 1.61
C 1.14 -0.83 0.25
C 0.86 -2.30 0.12
N 1.55 -0.18 -0.77
O -1.94 -0.05 0.04
C -1.61 0.25 -1.10
C -1.53 -0.75 -2.22
N -1.29 1.53 -1.44
H -0.77 1.95 1.90
H 0.58 3.22 1.98
H 2.25 1.47 1.73
H 1.38 -0.82 2.36
H -0.23 -0.38 1.79
H 1.12 -2.64 -0.88
H -0.20 -2.48 0.31
H 1.43 -2.86 0.86
H 1.67 0.80 -0.53
H -0.48 -0.96 -2.42
H -2.03 -1.67 -1.92
H -2.00 -0.36 -3.13
H -1.12 2.16 -0.68
H -0.80 1.69 -2.30

Changing bonds at start, saddle and product (Å; atoms numbered as listed): C4–O7 1.47, 2.22, 3.18; N6–H20 1.01, 1.12, 2.73; C9–H20 2.53, 1.70, 1.09


CSC1C=NOC1 → C1=CNOC1.C=S

Start (Å)
C -0.71 1.07 -1.41
S -0.68 1.62 0.30
C 0.10 0.18 1.09
C 1.46 -0.06 0.53
N 1.53 -1.06 -0.26
O 0.29 -1.71 -0.28
C -0.52 -1.17 0.78
H -1.06 1.92 -1.99
H 0.28 0.79 -1.75
H -1.40 0.24 -1.55
H 0.10 0.41 2.16
H 2.32 0.59 0.64
H -0.44 -1.84 1.64
H -1.55 -1.13 0.44

Saddle point (Å), 53.7 kcal/mol above the start
C 1.45 1.06 0.80
S 1.07 1.24 -0.82
C -0.76 -0.16 -1.05
C -1.34 0.37 0.08
N -0.81 -0.18 1.20
O -0.17 -1.40 0.80
C -0.19 -1.48 -0.64
H 2.09 0.23 1.11
H 0.13 0.49 1.39
H 1.45 1.94 1.42
H -1.05 0.07 -2.06
H -1.88 1.30 0.17
H -0.84 -2.31 -0.93
H 0.82 -1.65 -1.00

Product (Å), 40.6 kcal/mol from the start
C 2.14 1.07 0.78
S 1.75 1.51 -0.72
C -1.18 -0.31 -1.10
C -1.52 0.42 -0.05
N -1.02 -0.11 1.16
O -0.12 -1.18 0.76
C -0.34 -1.45 -0.63
H 2.37 0.04 1.03
H -0.41 0.56 1.62
H 2.17 1.79 1.59
H -1.50 -0.15 -2.12
H -2.13 1.30 0.01
H -0.85 -2.42 -0.73
H 0.63 -1.51 -1.13

Bond lengths, start to saddle to product (Å; atoms in order): C1–H9 1.09, 1.55, 2.73; S2–C3 1.82, 2.32, 3.47; N5–H9 2.68, 1.17, 1.02